Calculated reaction energies (gas phase, no zero-point energy; reactants and products apart; closed-shell steps only; from a machine-learned potential)

CCN[O:1][CH2:2]/N=C\[OH:3]>>C(N=[CH2:2])=[O:3].CCN[OH:1]
broken O1-C2, O3-H4; formed O1-H4
energy change 0.83 ± 0.02 eV

C[Si:1]1([SiH3:2])C=C[CH2:3]S1>>C[si:1]1cc[cH:3]s1.[SiH4:2]
broken Si1-Si2, C3-H4; formed Si2-H4
energy change 1.69 ± 0.02 eV

C[Si]1([SiH3:1])SC[CH:3]=[CH:2]1>>C[Si@@]12SC[CH2:3][C@@H:2]1[SiH2:1]2
broken Si1-H4; formed Si1-C2, C3-H4
energy change 0.61 ± 0.02 eV

C[Si]1([SiH3:1])C=CC[S:2]1>>C[Si]1([SiH2-:1])C=CC[SH+:2]1
broken Si1-H3; formed S2-H3
energy change 2.55 ± 0.02 eV

[SiH3][Si:2]1([CH3:1])C=C[CH2:3]S1>>[CH4:1].[SiH3][si:2]1cc[cH:3]s1
broken C1-Si2, C3-H4; formed C1-H4
energy change 1.37 ± 0.02 eV

C1=C[Si:2]([CH3:1])([SiH3:3])SC1>>C1=C[Si:2](=[SiH2:3])SC1.[CH4:1]
broken C1-Si2, Si3-H4; formed C1-H4
energy change 1.84 ± 0.02 eV

C[C@@H](N)C(=[O:1])[C@H:2](C)[C@H:3](C)[OH:4]>>CC(N)/C([OH:1])=[CH:2]\C.C[CH:3]=[O:4]
broken C2-C3, O4-H5; formed O1-H5
energy change 0.98 ± 0.03 eV

C[C@@H](C([C@@H:1](C)N)=[O:2])[C@H](C)O>>C[C@@H](/C(=[C:1](/C)N)[OH:2])[C@H](C)O
broken C1-H3; formed O2-H3
energy change 0.35 ± 0.03 eV

C[C@@H](N)C(=[O:1])[C@H:2](C)[C@H](C)O>>C[C@@H](N)/C([OH:1])=[C:2](/C)[C@H](C)O
broken C2-H3; formed O1-H3
energy change 0.46 ± 0.03 eV

C[C@@H](N)C(=O)[C@H:1](C)[C@H:2](C)[OH:3]>>CC(N)C(=O)[CH2:1]C.C[CH:2]=[O:3]
broken C1-C2, O3-H4; formed C1-H4
energy change 0.56 ± 0.03 eV

C[C@@H](N)C(=O)[C@H](C)[C@H:1]([CH3:2])[OH:3]>>C[C@@H](N)C(=O)[C@H](C)[CH:1]=[O:3].[CH4:2]
broken C1-C2, O3-H4; formed C2-H4
energy change 0.50 ± 0.03 eV

COC1=C=[CH:1][O:2][CH:3](O)[CH2:4]1>>COC(C#[CH:1])=[CH2:4].O[CH:3]=[O:2]
broken C1-O2, C3-C4
energy change -0.24 ± 0.02 eV

COC1=C=C[O:1][CH:2]([OH:3])C1>>COC(=C=C[OH:1])C[CH:2]=[O:3]
broken O1-C2, O3-H4; formed O1-H4
energy change -0.50 ± 0.02 eV

OC1CC([O:2][CH3:1])=[C:3]=CO1>>OC1CC(=[O:2])[C:3]([CH3:1])=CO1
broken C1-O2; formed C1-C3
energy change -2.69 ± 0.02 eV

COC1=[C:1]=C[O:2][CH:3]([OH:4])C1>>CO/C(C[CH:3]=[O:4])=[CH:1]\C=[O:2]
broken O2-C3, O4-H5; formed C1-H5
energy change -1.40 ± 0.02 eV

CO[C:1]1=C=[CH:2][O:3][CH:4](O)C1>>CO[CH:1](C#[CH:2])C[C:4](O)=[O:3]
broken C2-O3, C4-H5; formed C1-H5
energy change -1.30 ± 0.02 eV

CCC(=C[CH:1](S)[SH:2])[CH2:3]C>>CCC(/C=[CH:1]/S)=[CH:3]\C.[SH2:2]
broken C1-S2, C3-H4; formed S2-H4
energy change 0.64 ± 0.03 eV

CCC(=C[CH:1]([SH:2])[SH:3])CC>>CCC(=C[CH:1]=[S:3])CC.[SH2:2]
broken C1-S2, S3-H4; formed S2-H4
energy change 0.54 ± 0.03 eV

CC[C:1](CC)=[CH:2]C(S)[SH:3]>>CC[CH:1](CC)[C@@H:2]1[C@@H](S)[S:3]1
broken S3-H4; formed C1-H4, C2-S3
energy change -0.12 ± 0.03 eV

CCC(=[CH:1]C(S)[SH:2])[CH2:3]C>>CC/C([CH2:1]C(S)[SH:2])=[CH:3]/C
broken S2-H4, C3-H5; formed C1-H4, S2-H5
energy change -0.02 ± 0.03 eV

CCC(=C[CH:1](S)S)[CH2:2][CH3:3]>>CCC(C=[C:1](S)S)=[CH2:2].[CH4:3]
broken C1-H4, C2-C3; formed C3-H4
energy change 0.73 ± 0.03 eV

C[Si:1]1=[NH+:2][CH-]C1.O[C@H]1[C@@H](S)C[S:3]1>>C[Si-:1](CC=[NH:2])[S+:3]1CC(S)C1O
broken Si1-N2; formed Si1-S3
energy change -0.36 ± 0.03 eV